Calculated relative energies of isomers, kcal/mol (electronic energies, gas phase; best shapes found; from a machine-learned potential, ±0.6 kcal/mol)

NC(=S)C1=NOCC1 < N=C(S)C1=NOCC1 < C/C=C(\N=O)C(=N)S
0.0, 11.7, 40.9

C=C(C)SC#CCNO < CC1C=C(CNO)[C]S1 < CC1=CC(CNO)[C]S1 < CC1=[S+][C-]=C(CNO)C1
0.0, 0.7, 4.5, 16.7